Isomers by computed energy, kcal/mol (electronic energies, gas phase; best shapes found; machine-learned potential)

C/C(=C\N)C(C)C < C=C(C)C(C)(C)N < CC(C)=C(C)CN < CC(C)C1(C)CN1
0.0, 1.6 ± 0.5, 4.5 ± 0.5, 12.1 ± 0.5

C=C(O)/C(=C\CC)NC=O < CCCC1=NCOCC1=O < CC/C=C1/NCOCC1=O < C/C=C\C1=C(O)COCN1 < CC/C=C1/NCOC=C1O < OC1=C(C2CC2)NCOC1 < CC/[C-]=C1/[NH2+]COCC1=O
0.0, 1.6 ± 0.7, 9.5 ± 0.7, 14.4 ± 0.7, 17.4 ± 0.7, 25.9 ± 0.7, 70.3 ± 0.7

CC1(C)C(=O)C(Cl)CC=C1[SiH3] < CC(C)=C1OC([SiH3])=CCC1Cl < C=C(C)/C(=C\Cl)O/C([SiH3])=C\C < C=C(C)/C(=C\Cl)O/C([SiH3])=C/C < C=CC1([SiH3])O/C(=C/Cl)C1(C)C < C=CC1([SiH2-])[O+]=C(CCl)C1(C)C
0.0, 15.8 ± 0.8, 41.2 ± 0.8, 42.5 ± 0.8, 42.6 ± 0.8, 94.3 ± 2.1

N#CC(=O)CON=O < O=N/N=C1\OCC1=O < C=C([O-])C(=O)N=[N+]=O
0.0, 14.3 ± 0.6, 33.1 ± 2.1

S=C=C1CCNCC1=S < C=NCC(=S)C(=C)C=S < S=C=C1CCN2CC12S
0.0, 19.6 ± 0.6, 21.5 ± 0.6

C=C1CC[C@H](C#N)[C@H]1C#N < C[C@@]12CC[C@]1(C#N)[C@H]2C#N < [C-]#[N+][C@]12CC[C@@]1(C)[C@@H]2C#N
0.0, 22.9 ± 0.7, 46.1 ± 0.7

C=C1O[C@@H](C)C=C(C)O[C@@H]1C < CC=C=C(C)CC(=O)C(C)O < C=C(O[C@@H](C)C#CC)[C@@H](C)O
0.0, 0.2 ± 0.4, 20.9 ± 0.4

CCC(C)(NS)NC=O < C[C@@]1(NS)CC[C@H](O)N1 < CCC(C)(/N=C/O)NS
0.0, 6.6 ± 0.6, 13.0 ± 0.6

C/N=C/OC(C)(C=O)SC < CS/C(=C/N(C)C)OC=O < CSC1=COC(N(C)C)O1 < CS[C]COC(=O)N(C)C < C=[S+][C-]1COC(N(C)C)O1
0.0, 2.2 ± 0.7, 9.1 ± 0.7, 25.7 ± 0.7, 46.3 ± 0.7

CC[C@@]1(N)COCO[C@H]1P < CCC(N)(C=P)COCO < CCC(=N)COCOCP < CCC(N)COCOC=P
0.0, 11.0 ± 0.7, 12.9 ± 0.7, 15.9 ± 0.7